Calculated reactions, lowest barriers found (electronic energies, gas phase; relative to separate molecules)

C=N/N=C/NC.CC(N)COP
  C/N=N/[C@@H](NC)POC[C@@H](C)N   barrier 36.7 ± 2.2 kcal/mol   ΔE -8.0 ± 0.8 kcal/mol  (addition)
  CN/C=N/N(C)POCC(C)N   barrier 59.2 ± 0.8 kcal/mol   ΔE -25.9 ± 0.9 kcal/mol  (addition)